Lowest calculated barriers found (electronic energies, gas phase; products in contact; ±0.018 eV)

# C=CC([O-])(C=C)CC(C)=O
  C=C(C)[O-].C=CC(=O)C=C   Ea = 0.27 eV   ΔE = +0.10 eV  (dissociation)
  C=CC(O)(C=C)CC(=C)[O-]   Ea = 0.36 eV   ΔE = -0.27 eV  ([1,5] hydrogen shift)
  [CH-]=CC(O)(C=C)CC(C)=O   Ea = 1.06 eV   ΔE = +0.93 eV  ([1,4] hydrogen shift)
  C=CC(O)(C=C)/C=C(\C)[O-]   Ea = 1.28 eV   ΔE = +0.10 eV  ([1,3] hydrogen shift)
  C=CC(=C)C=C.CC(=O)[O-]   Ea = 1.33 eV   ΔE = -0.79 eV
  C=C[C@@]1(/C=C(/C)[O-])O[C@@H]1C   Ea = 1.87 eV   ΔE = +0.18 eV
  C=[C-]C(O)(C=C)CC(C)=O   Ea = 1.94 eV   ΔE = +1.06 eV  ([1,3] hydrogen shift)
  C.C=CC1(C=C)C=C([O-])O1   Ea = 2.50 eV   ΔE = +0.54 eV  (loss of methane)